Calculated reactions, lowest barriers found (electronic energies, gas phase; reactants and products apart; closed-shell steps only; machine-learned potential, ±0.6 kcal/mol)

**C/C=C/S.C1=NCCCO1**
→ CC(C=S)N1CCCOC1: ΔE = -3.6 kcal/mol; Ea = 37.2 kcal/mol  (addition)
**C/C(O)=C(\N=O)C(=O)O**
→ C=C(O)C(N=O)=C(O)O: ΔE = 26.7 kcal/mol; Ea = 75.9 kcal/mol
→ C=C(O)C(N=O)C(=O)O: ΔE = 17.3 kcal/mol; Ea = 82.7 kcal/mol  ([1,3] hydrogen shift)
**CS[C@@H]1OC[C@@H]1O**
→ C=O.CS/C=C\O: ΔE = 6.7 kcal/mol; Ea = 55.0 kcal/mol  (retro-[2+2] cycloaddition)
→ C=CO.CSC=O: ΔE = -4.5 kcal/mol; Ea = 60.1 kcal/mol  (retro-[2+2] cycloaddition)
→ CS.O=CC1CO1: ΔE = 18.3 kcal/mol; Ea = 68.5 kcal/mol  (loss of methanethiol)
→ COCC(O)C=S: ΔE = -1.4 kcal/mol; Ea = 69.5 kcal/mol
→ CSC1C=CO1.O: ΔE = 17.7 kcal/mol; Ea = 81.3 kcal/mol  (loss of water)
**CC(N)C#CC(N)=O**
→ CC(N)C#CC(=N)O: ΔE = 11.0 kcal/mol; Ea = 46.0 kcal/mol  ([1,3] hydrogen shift)
→ CC(N)=C=C=C(N)O: ΔE = 25.2 kcal/mol; Ea = 54.4 kcal/mol  ([1,5] hydrogen shift)
→ CC(=[NH2+])C=C=C(N)[O-]: ΔE = 19.2 kcal/mol; Ea = 59.6 kcal/mol  ([1,2] hydrogen shift)
→ NC(O)=C=C1CC1N: ΔE = 43.1 kcal/mol; Ea = 70.2 kcal/mol
→ C#CC(C)N.N=C=O: ΔE = 15.7 kcal/mol; Ea = 71.9 kcal/mol  (loss of isocyanic acid)
→ C=CC#CC(N)=O.N: ΔE = 14.8 kcal/mol; Ea = 72.5 kcal/mol  (loss of ammonia)